Calculated reactions (gas phase, no zero-point energy; relative to separate molecules; closed-shell steps only; ±0.6 kcal/mol)

reactant: C/[CH:3]=[CH:4]\SCO.CC/[CH:1]=C/[CH2:2]N1NO1
product: CC[C@H:1](/C=[CH:2]/N1NO1)[C@H:4](SCO)[CH2:3]C
bonds: broken C2-H5; formed C1-C4, H5-C3
barrier: 41.9 kcal/mol

* * *

reactant: CC(=O)[C:1](C#N)([NH2:2])[Cl:3]
product: CC(=O)[C:1](C#N)=[NH:2].[ClH:3]
bonds: broken C1-Cl3, N2-H4; formed Cl3-H4
barrier: 35.4 kcal/mol

reactant: CC(=O)[C:1](N)([Cl:2])[C:3]#[N:4]
product: CC(=O)[C:1]1(N)[C:3]([Cl:2])=[N:4]1
bonds: broken C1-Cl2; formed C1-N4, Cl2-C3
barrier: 38.9 kcal/mol

reactant: C[C:1](=O)[C:2](N)(Cl)C#[N:3]
product: C[C:1](=O)[N:3]=C=[C:2](N)Cl
bonds: broken C1-C2; formed C1-N3
barrier: 66.3 kcal/mol

reactant: N#CC(N)(Cl)C([CH3:1])=[O:2]
product: N#CC(N)(Cl)C(=[CH2:1])[OH:2]
bonds: broken C1-H3; formed O2-H3
barrier: 73.4 kcal/mol

reactant: N[C:3](Cl)(C#[N:4])[C:2](=O)[CH3:1]
product: N[C:3](Cl)=C=[NH:4].O=[C:2]=[CH2:1]
bonds: broken C1-H5, C2-C3; formed N4-H5
barrier: 74.2 kcal/mol

* * *

reactant: CC[C@@H:4](C)[S:3][C@:2](C)(F)C#[CH:1]
product: CC[C:4](C)=[S:3].C[C:2](F)=C=[CH2:1]
bonds: broken C2-S3, C4-H5; formed C1-H5
barrier: 43.0 kcal/mol

reactant: C[C@@H](S[C@](C)(F)[C:2]#[CH:1])[CH2:3]C
product: C[C@H]1S[C@](C)(F)[C:2](=[CH2:1])[C@H:3]1C
bonds: broken C3-H4; formed C1-H4, C2-C3
barrier: 74.3 kcal/mol

reactant: CC[C@H]([S:3][C@](C)(F)[C:2]#[CH:1])[CH3:4]
product: CCC1[S+:3]2C(C)(F)[C-:2]2[CH2:1][CH2:4]1
bonds: broken C4-H5; formed C1-C4, C1-H5, C2-S3
barrier: 76.6 kcal/mol

reactant: CC[C@@H](C)S[C@](F)([C:2]#[CH:1])[CH3:3]
product: CC[C@@H](C)S[C@]1(F)[C:2](=[CH2:1])[CH2:3]1
bonds: broken C3-H4; formed C1-H4, C2-C3
barrier: 106.9 kcal/mol

* * *

reactant: CC(C)[C:1](C)([NH2:2])[O:3]N
product: CC(C)[C:1](C)=[NH:2].N[OH:3]
bonds: broken C1-O3, N2-H4; formed O3-H4
barrier: 50.9 kcal/mol

reactant: CC(C)[C:1](ON)([CH3:2])[NH2:3]
product: CC(C)[C:1](ON)=[NH:3].[CH4:2]
bonds: broken C1-C2, N3-H4; formed C2-H4
barrier: 94.9 kcal/mol

* * *

reactant: C[N:1]([CH2:2]C=N)[O:3]C=[O:4]
product: C(=[O:3])[OH:4].C/[N:1]=[CH:2]/C=N
bonds: broken N1-O3, C2-H5; formed O4-H5
barrier: 38.2 kcal/mol

reactant: N=CC[N:2]([CH3:1])[O:3]C=[O:4]
product: C(=[O:3])[OH:4].N=CC[N:2]=[CH2:1]
bonds: broken C1-H5, N2-O3; formed O4-H5
barrier: 43.6 kcal/mol

reactant: C[N:1]([CH2:2][CH:3]=N)[O:4]C=[O:5]
product: C(=[O:4])[OH:5].C[N:1]=[CH2:2].[NH+]#[C-:3]
bonds: broken N1-O4, C2-C3, C3-H6; formed O5-H6
barrier: 53.6 kcal/mol

* * *

reactant: C1[SiH2]C12[CH:3]=[CH:4]2.O=C(Br)[C:1]#C[OH:2]
product: O=C(Br)[C:1](=C=[O:2])[C@@H:4]1[C@@]2(C[SiH2]2)[CH2:3]1
bonds: broken O2-H5; formed C1-C4, H5-C3
barrier: 1.7 kcal/mol

reactant: C1[SiH2]C12[CH:3]=[CH:4]2.O[C:2]#CC(Br)=[O:1]
product: O[C:2]1=C=C(Br)[O:1][C@@H:4]2[C@@]3(C[SiH2]3)[C@H:3]12
bonds: formed O1-C4, C2-C3
barrier: 15.2 kcal/mol

reactant: C1[SiH2]C12[CH:3]=[CH:4]2.O[C:2]#CC(Br)=[O:1]
product: O[C:2]1=C=C(Br)[O:1][C@H:4]2[C@@]3(C[SiH2]3)[C@@H:3]12
bonds: formed O1-C4, C2-C3
barrier: 17.0 kcal/mol

reactant: C1=CC12C[SiH2:3]2.O[C:2]#CC(Br)=[O:1]
product: O[CH:2]=C=C(Br)[O:1][SiH:3]1CC12C=C2
bonds: broken Si3-H4; formed O1-Si3, C2-H4
barrier: 31.1 kcal/mol